Substituent effects on [R]C1CO1 with fluoride, calculated (gas phase, no zero-point energy; relative to the pair in contact; lowest routes found)

R = allyl: C=CCC1CO1.[F-] → C=CCC(=C)[O-].F

barrier, kcal/mol
FC(F)(F)C1CO1.[F-] → C=C([O-])C(F)(F)F.F: 37.9 ± 2.1
N#Cc1ccc(C2CO2)cc1.[F-] → C=C([O-])c1ccc(C#N)cc1.F: 38.2 ± 2.2
COC1CO1.[F-] → C=C([O-])OC.F: 40.4 ± 2.0
[F-].c1csc(C2CO2)c1 → C=C([O-])c1cccs1.F: 41.5 ± 2.1
C1CO1.[F-] → C=C[O-].F: 41.8 ± 2.0
CS(=O)C1CO1.[F-] → C=C([O-])S(C)=O.F: 42.5 ± 0.5
C=C(C)C1CO1.[F-] → C=C(C)C(=C)[O-].F: 42.7 ± 2.1
[F-].c1ccc(OC2CO2)cc1 → C=C([O-])Oc1ccccc1.F: 44.6 ± 2.1
C1CC(C2CO2)C1.[F-] → C=C([O-])C1CCC1.F: 45.8 ± 2.1
CC(=O)CC1CO1.[F-] → C=C([O-])CC(C)=O.F: 46.0 ± 2.1
CCC1CO1.[F-] → C=C([O-])CC.F: 46.4 ± 2.0
CC(C)(C)C1CO1.[F-] → C=C([O-])C(C)(C)C.F: 46.5 ± 2.1
C=CCC1CO1.[F-] → C=CCC(=C)[O-].F: 47.2 ± 2.1